Computed reactions, easiest found (gas phase, no zero-point energy; products apart; closed-shell steps only; from a machine-learned potential, ±0.7 kcal/mol)

O=[N+]([O-])C1=CCCS1(=O)=O

| product | barrier (kcal/mol) | reaction energy (kcal/mol) |
|---|---|---|
| O=S1(=O)CC=C/C1=[N+](\[O-])O | 56 | 6 |
| O=NOC1=CCCS1(=O)=O | 60 | -4 |
| O=S1(=O)CCC=C=[N+]([O-])O1 | 75 | 39 |
| O=[N+]=C=CCCS(=O)(=O)[O-] | 78 | 35 |

---

O=S1(=O)CCC=C1CF

| product | barrier (kcal/mol) | reaction energy (kcal/mol) |
|---|---|---|
| O=S1(O)=C(CF)C=CC1 | 64 | 41 |
| O=S1(O)=CCC=C1CF | 65 | 45 |
| C=C1C=CCS1(=O)=O.F | 76 | 11 |
| C/C=C\C1(CF)OS1=O | 88 | 26 |

---

O=C(O)CC1=CCCS1(=O)=O

| product | barrier (kcal/mol) | reaction energy (kcal/mol) |
|---|---|---|
| C=C1CCCS1(=O)=O.O=C=O | 53 | 0 |
| O=C1CC2=S(=O)(O)CCC2O1 | 56 | 42 |
| O=S12=C3CC(O)(OC3CC1)O2 | 63 | 61 |
| O=C(O)CC1=S(=O)(O)CC=C1 | 64 | 40 |
| O=S1(=O)CC[C@@H]2O[C@H](O)C=C21 | 86 | 29 |
| C/C=C\C(CC(=O)O)=S(=O)=O | 89 | 32 |